Calculated reactions (gas phase, electronic energies; relative to separate molecules; closed-shell steps only)

CC/C(C)=C(\CC)C(C)(C)Cl
1. C=C(CC)C(CC)=C(C)C.Cl; barrier 152 ± 3 kJ/mol
2. C.C=C(CC)/C(CC)=C(\C)Cl; barrier 334 ± 3 kJ/mol
3. C.C=C(C)/C(=C/C)C(C)(C)Cl; barrier 355 ± 3 kJ/mol
NNC(=O)O.OCOC(O)Br
1. NNC(O)(O)OCOC(O)Br; barrier 135 ± 3 kJ/mol
C/C=C(/C=N/C1ONS1)CC
1. C/C=C(/C=N/C=O)CC.N=S; barrier 105 ± 3 kJ/mol
2. C/C=C(/C=N/C=S)CC.N=O; barrier 176 ± 9 kJ/mol
CC1(C)C=CN=CO1
1. CC(C)=C/C=N\C=O; barrier 116 ± 3 kJ/mol
2. CC1=CC=NC(C)O1; barrier 275 ± 2 kJ/mol
3. C[C@@]12C[C@@H]1C=NCO2; barrier 298 ± 3 kJ/mol
CN[C@@]1(C)CC=N[C@H]1F
1. CC1=CC=NC1F.CN; barrier 223 ± 3 kJ/mol
2. C/N=C(\C)CC/N=C/F; barrier 267 ± 3 kJ/mol
3. CN[C@@]1(C)C[C@H]1/N=C\F; barrier 291 ± 3 kJ/mol
N#CP1[SiH2]CCC1=S
1. S=C1CC[SiH2]N=C=P1; barrier 167 ± 2 kJ/mol
2. N#CP1[SiH2]CC=C1S; barrier 243 ± 2 kJ/mol
3. N=C=P[SiH2]CC=C=S; barrier 258 ± 2 kJ/mol
CCCS/C=N/CC#N
1. C=CC.N#CCNC=S; barrier 205 ± 3 kJ/mol
2. CCCN(C=S)CC#N; barrier 255 ± 3 kJ/mol
3. CCCS.[C-]#[N+]CC#N; barrier 294 ± 3 kJ/mol
4. CCCSC1N=CC=N1; barrier 314 ± 3 kJ/mol
5. N#CCNC1CCCS1; barrier 399 ± 3 kJ/mol
6. N#CC/N=C/CCCS; barrier 408 ± 3 kJ/mol
CNCC/C(F)=C(\S)C=N
1. CNCC/C(F)=C(\[S-])C=[NH2+]; barrier 46 ± 3 kJ/mol
2. C=C(F)C(S)C=N.C=NC; barrier 216 ± 3 kJ/mol
3. CNCCC(F)C(=S)C=N; barrier 275 ± 3 kJ/mol
4. C=C(F)C(=S)C=N.CNC; barrier 276 ± 9 kJ/mol
5. CN[C@@H]1C[C@@]1(F)/C(S)=C\N; barrier 312 ± 3 kJ/mol
6. C#N.CNCC/C(F)=C/S; barrier 341 ± 3 kJ/mol
C#CC(C)/C(=N\N)C(=C)O
1. C=C(O)[C@@]1(N=N)C(=C)[C@@H]1C; barrier 235 ± 3 kJ/mol
2. C#CCC.C=C([O-])C#[N+]N; barrier 357 ± 3 kJ/mol
C=N/C(C)=C/O.CC(F)C(O)=S
1. C=NC(C)(CO)S/C(O)=C(/C)F; barrier 173 ± 4 kJ/mol
2. C=N/C(C)=C/O[C@@](O)(S)[C@@H](C)F; barrier 174 ± 4 kJ/mol
3. C/N=C(/C)[C@@H](O)C[C@@H](F)C(O)=S; barrier 255 ± 4 kJ/mol
C[C@@]1(O)[C@H]2C[C@H]2[Si@H]1N
1. CC(=O)[C@H]1C[C@H]1[Si-]=[NH2+].[H][H]; barrier 231 ± 2 kJ/mol
2. CC(O)([SiH]=N)C1CC1; barrier 270 ± 2 kJ/mol
3. CC(=O)[SiH](N)C1CC1; barrier 335 ± 2 kJ/mol
CCCC(F)C(=O)CO
1. CCC[C@@H](F)[C@]1(O)CO1; barrier 244 ± 3 kJ/mol
2. CC/C=C/C(=O)CO.F; barrier 250 ± 3 kJ/mol
3. CCC[C@@H]1O[C@]12CO2.F; barrier 297 ± 3 kJ/mol
4. CCCC(F)/C(O)=C\O; barrier 311 ± 3 kJ/mol
5. CCC/C(F)=C(\O)CO; barrier 315 ± 3 kJ/mol
6. C=O.CCCCF.[C-]#[O+]; barrier 328 ± 3 kJ/mol